Calculated reaction path (gas phase, no zero-point energy; ±0.7 kcal/mol)

C[C@]1(Br)C[C@@H]([SiH3])O[C@@H](O)C1 → Br.C=C1C[C@@H]([SiH3])O[C@@H](O)C1 (loss of hydrogen bromide)

Start (Å)
C -1.47 -0.01 2.25
C -0.61 -0.31 1.03
Br 0.64 -1.74 1.58
C -1.47 -0.80 -0.14
C -0.77 -0.66 -1.49
O -1.04 -1.80 -2.23
O 0.62 -0.54 -1.34
C 0.97 0.70 -0.72
Si 2.85 0.72 -0.57
C 0.20 0.91 0.61
H -2.17 0.78 2.01
H -0.85 0.30 3.09
H -2.02 -0.90 2.55
H -1.75 -1.84 0.01
H -2.38 -0.21 -0.15
H -1.13 0.24 -2.01
H -0.56 -1.73 -3.06
H 0.69 1.51 -1.40
H 3.43 0.75 -1.93
H 3.35 -0.45 0.17
H 3.21 1.96 0.14
H 0.86 1.20 1.43
H -0.52 1.73 0.49

Saddle point (Å), 46 kcal/mol above the start
C -1.56 0.12 2.12
C -0.96 0.14 0.82
Br 0.75 -1.99 2.07
C -1.56 -0.65 -0.28
C -0.85 -0.42 -1.59
O -1.23 -1.43 -2.45
O 0.54 -0.49 -1.39
C 1.03 0.66 -0.69
Si 2.88 0.34 -0.37
C 0.21 0.99 0.57
H -2.60 -0.20 2.15
H -1.32 0.96 2.75
H -0.91 -0.76 2.51
H -1.44 -1.70 0.00
H -2.63 -0.44 -0.34
H -1.09 0.57 -2.01
H -0.70 -1.36 -3.25
H 0.97 1.52 -1.37
H 3.55 0.36 -1.67
H 3.09 -0.93 0.34
H 3.35 1.48 0.44
H 0.80 1.02 1.49
H -0.23 2.00 0.47

Product (Å), 11 kcal/mol from the start
C -1.82 0.67 1.66
C -0.94 0.10 0.83
Br -0.41 -2.38 3.52
C -1.32 -0.95 -0.17
C -0.79 -0.56 -1.54
O -1.02 -1.62 -2.41
O 0.61 -0.33 -1.49
C 0.94 0.77 -0.64
Si 2.79 1.07 -0.83
C 0.52 0.46 0.80
H -2.87 0.40 1.64
H -1.51 1.43 2.37
H -0.95 -1.26 2.83
H -0.86 -1.91 0.08
H -2.40 -1.08 -0.22
H -1.27 0.36 -1.89
H -0.62 -1.39 -3.25
H 0.39 1.66 -0.98
H 3.11 1.32 -2.25
H 3.52 -0.11 -0.34
H 3.15 2.25 -0.02
H 1.11 -0.38 1.16
H 0.72 1.32 1.45

Changing bonds at start, saddle and product (Å; atoms numbered as listed): C1–H13 1.09, 1.16, 2.42; C2–Br3 1.98, 3.00, 3.69; Br3–H13 2.96, 2.11, 1.43


CC(C)=C=CC(C)(C)Br → Br.C=C(C)C=C=C(C)C (loss of hydrogen bromide)

Start (Å)
C 2.31 -1.47 -0.58
C 1.56 -0.21 -0.94
C 1.76 0.32 -2.33
C 0.79 0.40 -0.08
C -0.00 1.02 0.76
C -1.46 0.73 0.92
C -1.93 -0.46 0.11
C -1.84 0.61 2.38
Br -2.43 2.33 0.22
H 3.39 -1.31 -0.68
H 2.10 -1.79 0.43
H 2.04 -2.27 -1.27
H 1.47 -0.44 -3.07
H 1.16 1.21 -2.50
H 2.81 0.55 -2.50
H 0.39 1.81 1.39
H -1.45 -1.36 0.49
H -1.68 -0.35 -0.94
H -3.01 -0.58 0.20
H -2.92 0.49 2.49
H -1.53 1.49 2.94
H -1.34 -0.27 2.80

Saddle point (Å), 40 kcal/mol above the start
C 2.61 -1.10 -0.91
C 1.58 -0.01 -1.05
C 1.40 0.63 -2.39
C 0.86 0.36 -0.03
C 0.11 0.73 1.00
C -1.12 0.08 1.30
C -1.68 -0.97 0.42
C -1.87 0.47 2.45
Br -2.97 2.27 0.05
H 3.59 -0.71 -1.18
H 2.65 -1.49 0.10
H 2.37 -1.91 -1.60
H 1.15 -0.13 -3.13
H 0.62 1.39 -2.38
H 2.34 1.09 -2.70
H 0.43 1.53 1.65
H -1.60 -1.93 0.94
H -1.18 -1.03 -0.54
H -2.74 -0.75 0.27
H -2.52 1.25 1.92
H -1.30 0.98 3.22
H -2.55 -0.29 2.83

Product (Å), 15 kcal/mol from the start
C 2.56 -1.18 -0.95
C 1.54 -0.07 -0.95
C 1.32 0.66 -2.24
C 0.87 0.25 0.13
C 0.18 0.57 1.20
C -1.13 -0.02 1.52
C -1.64 -1.11 0.62
C -1.84 0.43 2.56
Br -2.68 2.58 -0.58
H 3.53 -0.79 -1.26
H 2.65 -1.64 0.03
H 2.27 -1.94 -1.68
H 1.00 -0.03 -3.02
H 0.58 1.45 -2.14
H 2.26 1.11 -2.59
H 0.56 1.32 1.89
H -0.93 -1.94 0.59
H -1.74 -0.74 -0.41
H -2.61 -1.47 0.95
H -2.33 1.79 0.56
H -1.46 1.21 3.20
H -2.81 0.01 2.81

Bond lengths, start to saddle to product (Å; atoms in order): C6–Br9 2.00, 3.12, 3.68; C8–H20 1.09, 1.15, 2.47; Br9–H20 2.97, 2.17, 1.43


C/C=C1\NCS1 → C=[NH+]/C([S-])=C\C (ring opening)

Start (Å)
C 0.65 1.87 -0.76
C 1.02 0.42 -0.76
C 0.36 -0.49 -0.04
N -0.74 -0.38 0.84
C -1.01 -1.81 1.01
S 0.55 -2.24 0.16
H 1.49 2.49 -0.44
H 0.36 2.21 -1.75
H -0.17 2.07 -0.07
H 1.85 0.09 -1.37
H -1.51 0.19 0.52
H -1.05 -2.13 2.04
H -1.88 -2.17 0.46

Saddle point (Å), 29 kcal/mol above the start
C 0.69 1.83 -0.60
C 1.03 0.38 -0.75
C 0.38 -0.64 -0.15
N -0.87 -0.49 0.46
C -1.28 -1.62 1.07
S 0.84 -2.31 -0.08
H 1.51 2.37 -0.13
H 0.51 2.30 -1.57
H -0.19 1.98 0.03
H 1.88 0.11 -1.37
H -1.55 0.12 0.04
H -0.67 -2.07 1.82
H -2.35 -1.84 1.06

Product (Å), 15 kcal/mol from the start
C 0.46 1.74 -0.76
C 1.06 0.37 -0.67
C 0.57 -0.76 -0.08
N -0.72 -0.58 0.53
C -1.36 -1.52 1.14
S 1.26 -2.31 0.02
H 1.13 2.47 -0.32
H 0.32 2.02 -1.81
H -0.51 1.86 -0.28
H 2.02 0.25 -1.14
H -1.13 0.34 0.48
H -0.87 -2.49 1.16
H -2.32 -1.29 1.57

Changing bonds at start, saddle and product (Å; atoms numbered as listed): C5–S6 1.83, 2.51, 2.96